Addition: 10 computed examples (electronic energies, gas phase; relative to separate molecules; closed-shell steps only; ±4 kJ/mol)

barrier, reaction energy in kJ/mol
Br.N#Cc1ccc(CN=C=O)cc1>>N#CC1=CCC(Br)(CN=C=O)C=C1  185  46
CC(=O)CN=C=O.c1c[nH]cn1>>CC(=O)CN([C]O)C1C=NC=N1  323  201
C=C/C=C\OC.O=C=NCCl>>CO/C=C\CCC(=O)/N=C\Cl  131  -57
C=CC(=N)CO.CC1=COSC1>>C=C[C@](N)(CO)[C@H]1OSCC1=C  138  -46
C=CC(=C)OC.O=C=NC[SiH3]>>C=C=C(C/C(O)=N\C[SiH3])OC  205  44
CN(C)C.O=C=NCOC(F)(F)F>>CN(C)C/C(O)=N\COC(F)(F)F  306  -30
O=C=NCOc1ccccc1.P>>PO/C=N/COc1ccccc1  275  -23
O=C=C=CCS.OC1=CC1(F)Cl>>O=C=C[C@H](CS)[C@H]1C(=O)[C@@]1(F)Cl  48  -175
N#CCCN=C=O.[SiH4]>>N#CCC/N=C(/O)[SiH3]  306  -36
C/C=N/C=N.O=CC(=O)Cl>>C/C=N/C=N\C(O)C(=O)Cl  101  -79